Computed reactions, easiest found (gas phase, no zero-point energy; reactants and products apart; closed-shell steps only)

product, barrier, reaction energy (kcal/mol)

Start: BOCCC(C)(N)C=O
BOCC[C@]1(C)N[C@H]1O	59.3 ± 0.6	17.8 ± 0.6
BOCCC(C)=N.[C-]#[O+].[H][H]	73.2 ± 0.7	29.5 ± 0.6
BOCCC(=C)C=O.N	78.7 ± 0.6	13.8 ± 0.6
BOC(=O)C(C)(N)CC	85.5 ± 0.6	-17.1 ± 0.6
BOCC.CC(=N)C=O	105.6 ± 0.6	16.3 ± 0.6


Start: CB(S)C(O)C/C(C)=C/N
CB1S[C@H](N)[C@@H](C)C[C@H]1O	38.0 ± 0.7	-13.3 ± 0.7
CB1S[C@H](N)[C@@H](C)C[C@@H]1O	39.5 ± 0.7	-12.4 ± 0.7
C/C(=C\N)CC(C)B=S.O	50.9 ± 0.7	3.5 ± 0.7
CB(S)[C@H](O)C[C@H](C)C=N	75.3 ± 0.7	0.3 ± 0.7
CB(S)C=O.CC(C)=CN	85.7 ± 0.7	19.1 ± 0.7
C/C(=C\N)CC=O.CBS	87.6 ± 0.7	20.7 ± 0.7


Start: C#CNC=O.O=C=C1C=NN1
C=C(NC=O)N1N=CC1=C=O	46.3 ± 0.8	-44.5 ± 0.8


Start: CC(C)C(O)Cl
CC(C)C=O.Cl	33.4 ± 0.4	11.7 ± 0.4
CC(C)=CO.Cl	43.8 ± 0.4	18.9 ± 0.4
C[C@@H](Cl)[C@H](C)O	70.2 ± 0.4	0.1 ± 0.4
CC(C)=CCl.O	79.5 ± 0.4	14.6 ± 0.4
CC(C)C(=O)Cl.[H][H]	89.0 ± 0.5	17.8 ± 0.4
CCC.O=CCl	90.4 ± 0.4	13.9 ± 0.4


Start: C=[N+](C)[O-].O=C(O)CCC(=O)F
C=NC.O=C(O)CCOC(=O)F	56.2 ± 0.9	-30.9 ± 0.8


Start: O.O=C(F)COC(F)(F)F
F.O=C(O)COC(F)(F)F	34.3 ± 0.7	-6.9 ± 0.7
OC(O)(F)COC(F)(F)F	37.5 ± 0.7	-9.4 ± 0.7